Easiest reactions found, calculated (gas phase, no zero-point energy; closed-shell steps only; from a machine-learned potential)

reactant: C=C1CNC(C)CO1
product: C=C(C)NCC(C)=O
barrier: 64.8 ± 0.6 kcal/mol
reaction energy: -10.7 ± 0.6 kcal/mol

reactant: C=C1CNC(C)CO1
product: C=C(C)OCC(C)=N
barrier: 73.4 ± 0.6 kcal/mol
reaction energy: 2.3 ± 0.6 kcal/mol

reactant: C=C1CNC(C)CO1
product: C[C@H]1CO[C@]2(C)CN12
barrier: 75.1 ± 0.6 kcal/mol
reaction energy: 7.2 ± 0.6 kcal/mol

reactant: C=C1CNC(C)CO1
product: CC1CCC(=O)CN1
barrier: 77.8 ± 2.1 kcal/mol
reaction energy: -20.9 ± 0.6 kcal/mol

reactant: C=C1CNC(C)CO1
product: C#CCNC(C)CO
barrier: 83.3 ± 0.6 kcal/mol
reaction energy: 27.6 ± 0.6 kcal/mol

reactant: C=C1CNC(C)CO1
product: C=C=CNC(C)CO
barrier: 86.8 ± 0.6 kcal/mol
reaction energy: 25.6 ± 0.6 kcal/mol

reactant: C=C1CNC(C)CO1
product: C=COCC(C)N=C
barrier: 97.1 ± 0.6 kcal/mol
reaction energy: 17.2 ± 0.6 kcal/mol

reactant: C=C1CNC(C)CO1
product: C[C@]12CO[C@@]1(C)CN2
barrier: 99.2 ± 0.6 kcal/mol
reaction energy: 20.4 ± 0.6 kcal/mol